Lowest calculated barriers found (electronic energies, gas phase; products apart; closed-shell steps only; ±0.5 kcal/mol)

Start: CC1(C#CCl)CN1N

| product | barrier (kcal/mol) | reaction energy (kcal/mol) |
|---|---|---|
| CC(=C=CCl)CN=N | 25.6 | -21.5 |
| CC1(C#CCl)[CH-]N1[NH3+] | 63.3 | 61.7 |

---

Start: CC(=N)C(=O)O

| product | barrier (kcal/mol) | reaction energy (kcal/mol) |
|---|---|---|
| CC1=NC1(O)O | 63.7 | 42.3 |
| CC#N.O.[C-]#[O+] | 66.0 | 17.1 |
| C=C(N)C(=O)O | 70.1 | 0.6 |
| CC=N.O=C=O | 77.5 | -3.9 |
| C.N#CC(=O)O | 107.5 | 15.5 |

---

Start: CO[C@@H]1CC[C@@H](C)P1F

| product | barrier (kcal/mol) | reaction energy (kcal/mol) |
|---|---|---|
| COC1CCC(C)=P1.F | 62.8 | 32.2 |
| CCCC/C(OC)=P/F | 82.6 | 14.2 |
| COP(F)[C@@H]1CC[C@H]1C | 83.5 | -6.2 |